Easiest calculated reactions found for CC(=O)OC(C)Br, by partner (gas phase, no zero-point energy; reactants and products apart; machine-learned potential, ±0.8 kcal/mol)

| partner | products | barrier (kcal/mol) | reaction energy (kcal/mol) |
|---|---|---|---|
| isoprene | CC1=CCO[C@](C)(O[C@@H](C)Br)C1 | 35 | -9 |
| ethanol | CC(O)Br.CCOC(C)=O | 36 | -4 |
| furan | C[C@H](Br)O[C@]1(C)O[C@@H]2C=C[C@H]1O2 | 38 | 20 |
| formonitrile oxide | CC(=O)O/N=C\OC(C)Br | 42 | -24 |
| methyl vinyl ether | C=C(O[C@H](C)OC)O[C@@H](C)Br | 46 | 6 |